Calculated relative energies of isomers, kJ/mol (gas phase, electronic energies; best shapes found; machine-learned potential)

| isomer | energy |
|---|---|
| CS/C(C)=C(/Cl)C(=O)Br | 0 |
| COC1(Br)SC(C)=C1Cl | 82 ± 3 |
| CO/C(Br)=C(/Cl)C(C)=S | 101 ± 3 |
| C=C(S)/C(Cl)=C(/Br)OC | 119 ± 3 |

---

| isomer | energy |
|---|---|
| C=COSN=C=S | 0 |
| C=CSC(=O)N=S | 18 ± 9 |
| [S-]C1=N[S+]2CC2O1 | 30 ± 9 |
| C=COC(=S)N=S | 72 ± 9 |

---

| isomer | energy |
|---|---|
| C/N=C1\COC(C)(N)C1 | 0 |
| C/N=C(/C=C(\C)N)CO | 57 ± 3 |
| C=C(N)/C=C(/CO)NC | 61 ± 3 |

---

| isomer | energy |
|---|---|
| C=CC(CO)N(C)C | 0 |
| C[C@H]1OC[C@@H]1N(C)C | 16 ± 2 |
| C[C@@H]([C@H]1CO1)N(C)C | 43 ± 2 |
| C[C-]1OCC1[NH+](C)C | 320 ± 2 |
| CC1[OH+]C[C-]1N(C)C | 379 ± 2 |

---

| isomer | energy |
|---|---|
| CCCC1(C=O)CCON1 | 0 |
| CCC/C(C=O)=C/CON | 58 ± 3 |
| CCCC(=C=O)NOCC | 96 ± 3 |

---

| isomer | energy |
|---|---|
| N#C/C=C\CCC=C=O | 0 |
| C=CO/C(C=C)=C/C#N | 47 ± 3 |
| N#CC=C=CCCC=O | 53 ± 3 |
| N#C[C@H]1C2=CCC[C@@H]1O2 | 265 ± 3 |

---

| isomer | energy |
|---|---|
| C=C1O[C@]2(C(N)=O)C[C@]12C | 0 |
| CC1=C2COC(=N)C(C1)O2 | 58 ± 3 |
| CC1=C(CO)OC(=C=N)C1 | 66 ± 3 |
| C[C@H]1C[C@@]23O[C@@]12COC3=N | 89 ± 3 |
| C=C1C[C@]23O[C@]12CO[C@H]3N | 149 ± 3 |
| CC1=C2COC(N)=C(C1)O2 | 213 ± 3 |

---

| isomer | energy |
|---|---|
| CCC1=CC=C(CCl)C1 | 0 |
| C/C=C1/CC=C(CCl)C1 | 17 ± 3 |
| C[C@H]1[C@@H]2C=C(CCl)C[C@H]12 | 44 ± 3 |

---

| isomer | energy |
|---|---|
| C=C(C)c1ccccc1 | 0 |
| C=C(C)C1=C=CC=CC1 | 304 ± 2 |
| C[C@]12C[C@@H]3C=CC1=C2C3 | 331 ± 2 |

---

| isomer | energy |
|---|---|
| COC(N)COCC=N | 0 |
| COC1COCCNN1 | 58 ± 3 |
| C=CNNC(CO)OC | 69 ± 3 |